Computed reactant, transition state and product (electronic energies, gas phase; ±0.03 eV)

C=CC(C)(CC)N(S)CF → C/C=C(/C)N(S)CF.C=C (loss of ethylene)

Start (Å)
C 0.7 -1.3 -1.8
C 0.0 -0.1 -1.5
C -0.2 0.5 -0.2
C -0.3 2.0 -0.3
C -1.6 -0.1 0.3
C -1.7 -1.6 0.6
N 0.9 0.1 0.8
S 0.6 0.4 2.4
C 2.2 0.4 0.4
F 2.5 1.7 0.6
H 0.7 -1.7 -2.8
H 1.1 -1.9 -1.0
H -0.4 0.4 -2.4
H -0.4 2.4 0.7
H -1.2 2.2 -0.9
H 0.6 2.4 -0.8
H -2.3 0.2 -0.4
H -1.8 0.5 1.2
H -0.9 -1.9 1.3
H -1.5 -2.1 -0.4
H -2.6 -1.8 1.0
H 0.2 -0.8 2.8
H 2.4 0.1 -0.6
H 2.9 -0.2 1.1

Saddle point (Å), 2.48 eV above the start
C 0.2 -1.4 -1.5
C 0.0 -0.1 -1.4
C -0.0 0.6 -0.2
C -0.4 2.1 -0.2
C -1.8 -0.2 0.5
C -1.7 -1.6 0.4
N 1.0 0.2 0.8
S 0.7 0.6 2.4
C 2.3 0.3 0.4
F 2.8 1.6 0.3
H 0.1 -1.9 -2.4
H 1.1 -1.8 -0.9
H -0.6 0.4 -2.2
H -0.8 2.4 0.8
H -1.1 2.3 -1.0
H 0.5 2.7 -0.4
H -2.4 0.3 -0.1
H -1.5 0.3 1.4
H -1.3 -2.2 1.2
H -0.7 -1.8 -0.7
H -2.5 -2.1 -0.2
H 0.3 -0.6 2.8
H 2.4 -0.1 -0.7
H 3.0 -0.2 1.1

Product (Å), 0.82 eV from the start
C 0.2 -1.5 -1.4
C -0.1 -0.1 -1.3
C 0.4 0.8 -0.5
C 0.1 2.3 -0.4
C -2.7 -0.5 0.9
C -2.8 -1.8 1.1
N 1.4 0.4 0.5
S 1.1 0.6 2.1
C 2.8 0.5 0.1
F 3.2 1.9 0.2
H 0.7 -1.8 -2.3
H 0.9 -1.8 -0.6
H -0.8 0.3 -2.0
H -0.3 2.5 0.6
H -0.7 2.5 -1.2
H 0.9 2.9 -0.6
H -3.2 0.0 0.1
H -2.0 0.1 1.5
H -2.3 -2.3 1.9
H -0.7 -2.1 -1.3
H -3.5 -2.4 0.5
H 0.6 -0.7 2.4
H 2.9 0.2 -0.9
H 3.4 -0.0 0.8

Bond lengths, start to saddle to product (Å; atoms in order): C3–C5 1.54, 2.05, 3.63; C6–H20 1.09, 1.48, 3.24; C1–H20 2.74, 1.30, 1.09